Lowest calculated barriers found (electronic energies, gas phase; products apart; closed-shell steps only)

Start: C=C=C(C=C)C(C)(C=S)OC
* C=C=C=CCS/C=C(/C)OC, barrier 37 ± 1 kcal/mol   ΔE = 7 ± 1 kcal/mol  ([3,3] sigmatropic shift)
* C=CC(C=C)=C(C)C=S.C=O, barrier 40 ± 1 kcal/mol   ΔE = -8 ± 1 kcal/mol  (loss of formaldehyde)
* C=C=C(C=C)/C(C)=C\S.C=O, barrier 41 ± 1 kcal/mol   ΔE = 6 ± 1 kcal/mol  (loss of formaldehyde)
* C=C=C1[C@@H](C)CO[C@@]1(C)C=S, barrier 66 ± 2 kcal/mol   ΔE = -23 ± 1 kcal/mol
* C=C=C(C=C)C(C)=C=S.CO, barrier 71 ± 1 kcal/mol   ΔE = 13 ± 1 kcal/mol  (loss of methanol)

---

Start: CC[C@@](F)(SC=S)[C@H](N)CN
* CC[C@@]1(F)S[C@H](S)[C@@H](N)[C@H]1N, barrier 61 ± 1 kcal/mol   ΔE = -19 ± 1 kcal/mol
* CC/C(SC=S)=C(\N)CN.F, barrier 61 ± 1 kcal/mol   ΔE = 4 ± 1 kcal/mol  (loss of hydrogen fluoride)
* CCC(F)(/C=C/N)SC=S.N, barrier 76 ± 1 kcal/mol   ΔE = 12 ± 1 kcal/mol  (loss of ammonia)